Computed reactions, easiest found (gas phase, no zero-point energy; reactants and products apart; closed-shell steps only; machine-learned potential)

**NC(N)=C=O.PC1C=C1Cl**

| product | barrier (kcal/mol) | reaction energy (kcal/mol) | kind |
|---|---|---|---|
| N=C(N)C(=O)[C@@H]1[C@@H](P)[C@H]1Cl | 13.0 ± 0.7 | -82.9 ± 0.7 | addition |

---

**C=C=C(F)NS.OOC1(Br)CO1**

| product | barrier (kcal/mol) | reaction energy (kcal/mol) | kind |
|---|---|---|---|
| C=C(OC1(Br)CO1)/C(F)=[NH+]\[S-].O | 21.0 ± 0.9 | -79.1 ± 0.8 |  |

---

**C=C(O)C(=C)/C(O)=C(\S)Cl**

| product | barrier (kcal/mol) | reaction energy (kcal/mol) | kind |
|---|---|---|---|
| C=C(O)/C(C)=C(\O)C(=S)Cl | 28.6 ± 0.7 | -5.0 ± 0.7 | [1,5] hydrogen shift |
| C=C1C(=O)CC2(Cl)[SH+][C-]12.O | 97.8 ± 0.7 | +47.0 ± 0.7 | loss of water |

---

**NC1OCCCN1C#CO**

| product | barrier (kcal/mol) | reaction energy (kcal/mol) | kind |
|---|---|---|---|
| N=COCCCN=C=CO | 33.9 ± 0.7 | -8.3 ± 0.7 |  |
| NC1=[N+](/[C-]=C/O)CCCO1 | 48.5 ± 0.7 | +1.4 ± 0.8 | [1,4] hydrogen shift |
| N=CN(C#CO)CCCO | 49.5 ± 0.7 | -1.0 ± 0.7 |  |
| N=COCCCNC#CO | 59.7 ± 0.7 | +7.4 ± 0.7 |  |

---

**CC/C(C)=C(\O)NO**

| product | barrier (kcal/mol) | reaction energy (kcal/mol) | kind |
|---|---|---|---|
| C=C(CC)C(=N)O.O | 34.8 ± 2.1 | -37.1 ± 0.6 | loss of water |
| CCC(C)(O)C(=N)O | 37.9 ± 2.1 | -51.3 ± 0.6 | [1,3] shift of a group |
| CC[C@@H](C)[C@]1(O)NO1 | 57.5 ± 0.6 | -3.0 ± 0.6 |  |
| C.C=C(C)C(=O)NO | 61.8 ± 0.6 | -3.6 ± 0.6 | loss of methane |

---

**C=CC1=CCC1CC**

| product | barrier (kcal/mol) | reaction energy (kcal/mol) | kind |
|---|---|---|---|
| C=CC(C=C)=CCC | 36.2 ± 0.3 | -4.6 ± 0.3 | ring opening |
| C/C=C1/C=CC1CC | 80.8 ± 0.3 | +2.4 ± 0.3 | [1,5] hydrogen shift |
| C/C=C1/[C@@H]2C[C@]12CC | 83.0 ± 0.3 | +24.1 ± 0.3 |  |
| C1=C2CCCCC2C1 | 102.6 ± 0.5 | -13.9 ± 0.3 |  |

---

**C[C@@H]1CN(P)[C@@H](N)ON1**

| product | barrier (kcal/mol) | reaction energy (kcal/mol) | kind |
|---|---|---|---|
| CC(CNP)NOC=N | 56.4 ± 0.6 | +8.1 ± 0.7 |  |
| C=CCN(P)C(N)ON | 81.4 ± 0.6 | +19.3 ± 0.6 |  |
| CC(CNP)N=O.[CH]N | 96.2 ± 0.6 | +78.7 ± 0.6 |  |

---

**ClCC1C=CCOO1**

| product | barrier (kcal/mol) | reaction energy (kcal/mol) | kind |
|---|---|---|---|
| O=C/C=C\C(O)CCl | 44.8 ± 2.1 | -54.8 ± 0.6 |  |
| O=CC/C=C(\O)CCl | 55.2 ± 0.6 | -58.8 ± 0.6 |  |
| O=C(CCl)C/C=C\O | 59.0 ± 0.6 | -60.8 ± 0.6 |  |
| C=C1C=CCOO1.Cl | 65.4 ± 0.6 | +13.6 ± 0.6 | loss of hydrogen chloride |